Isomers, calculated energies in eV (gas phase, electronic energies; best shapes found)

| isomer | energy |
|---|---|
| O=NC1=C2OCNC=C2C1=O | 0.00 |
| C=[NH+]/C=C1\C(=O)C(N=O)=C1[O-] | 0.37 ± 0.09 |
| O=[N+]=C1C([O-])=C2C=NCOC12 | 1.29 ± 0.09 |

---

| isomer | energy |
|---|---|
| C/C([O-])=C\C(=O)CCCO | 0.00 |
| C=C([O-])C(CCO)C(C)=O | 0.41 ± 0.02 |
| C=C([O-])CC(=O)CCCO | 0.61 ± 0.02 |

---

| isomer | energy |
|---|---|
| CC(=O)OCC(=O)OCCO | 0.00 |
| CC(=O)COC(=O)OCCO | 0.32 ± 0.02 |
| CC(=O)COC1(O)OCCO1 | 0.72 ± 0.02 |

---

| isomer | energy |
|---|---|
| C/C=C(CC)\C(=N\C)C(=O)Br | 0.00 |
| C=C/C(CC)=C(\NC)C(=O)Br | 0.04 ± 0.03 |
| C=NC(/C(=C\C)CC)=C(\O)Br | 0.43 ± 0.03 |